Calculated reactions (gas phase, no zero-point energy; relative to separate molecules; ±4 kJ/mol)

Reactions of C#CCF.O=P(O)(O)O
1. C=C(CF)OP(=O)(O)O; activation energy 200 kJ/mol
2. O[PH](O)(O)OC=C=CF; activation energy 320 kJ/mol
Reactions of FCc1cccs1.c1ccncc1
1. FCC1=C[C@@H]2[C@H](S1)[C@H]1C=C[C@@H]2N=C1; activation energy 172 kJ/mol
2. FC[C@@]12SC=C[C@@H]1[C@@H]1C=C[C@H]2N=C1; activation energy 176 kJ/mol
3. FC[C@@]12C=C[C@@H](S1)[C@@H]1C=CC=N[C@@H]12; activation energy 189 kJ/mol
4. F/C=C1/SC=C[C@@H]1[C@@H]1C=CC=NC1; activation energy 267 kJ/mol